Easiest reactions found, calculated (electronic energies, gas phase; reactants and products apart; closed-shell steps only; from a machine-learned potential)

reaction, barrier, reaction energy (kJ/mol)
CP1C=N[C@@H](N)[C@@H]1Cl -> CP(C=N)C(Cl)C=N | 242 ± 2 | +61 ± 2
CP1C=N[C@@H](N)[C@@H]1Cl -> CP1=CN=CC=1Cl.N | 244 ± 2 | +52 ± 2
CP1C=N[C@@H](N)[C@@H]1Cl -> CP1=CN=C(N)C=1.Cl | 244 ± 2 | +13 ± 2
CP1C=N[C@@H](N)[C@@H]1Cl -> C.NC1=NC=PC1Cl | 267 ± 2 | +25 ± 2
CP1C=N[C@@H](N)[C@@H]1Cl -> [C-]#[N+][C@@H](N)[C@H](Cl)PC | 277 ± 2 | +95 ± 2
CCC1NCOC1=C=S -> C=NC(CC)C(=O)C=S | 193 ± 3 | -24 ± 3
CCC1NCOC1=C=S -> C=NC(CC)C(O)=C=S | 200 ± 9 | +33 ± 3
CCC1NCOC1=C=S -> C/C=C/NCOC#CS | 212 ± 3 | +129 ± 3
CCC1NCOC1=C=S -> C=N.CC/C=C(/[O-])C#[S+] | 228 ± 3 | +210 ± 3
CCC(C)(C=O)CCl -> C/C(=C/O)CCl.C=C | 252 ± 2 | +146 ± 2
CCC(C)(C=O)CCl -> C/C=C(\C)CCl.C=O | 304 ± 3 | +126 ± 2
CCC(C)(C=O)CCl -> C=C(CC)CCl.C=O | 334 ± 2 | +133 ± 2
CCC(C)(C=O)CCl -> CC.CC(=C=O)CCl | 339 ± 2 | +102 ± 2
CS(=O)(=O)/C=C\C=O.[SiH4] -> CS(=O)(=O)C/C=C\O[SiH3] | 105 ± 3 | -215 ± 3
CS(=O)(=O)/C=C\C=O.[SiH4] -> CS(=O)(=O)C/C=C/O[SiH3] | 229 ± 3 | -208 ± 3
F.O=C/C=C/C1CC1 -> O/C=C\C(F)C1CC1 | 83 ± 3 | -17 ± 2
F.O=C/C=C/C1CC1 -> OC(F)/C=C/C1CC1 | 142 ± 2 | -25 ± 2
F.O=C/C=C/C1CC1 -> O=CCC(F)C1CC1 | 184 ± 2 | -42 ± 2
F.O=C/C=C/C1CC1 -> O=CC(F)CC1CC1 | 233 ± 2 | -32 ± 2
NCOC(F)(F)F -> C=N.OC(F)(F)F | 155 ± 2 | +77 ± 2